[1,3] shift of a group: 4 computed examples (gas phase, electronic energies; closed-shell steps only)

reaction energy, barrier in kcal/mol
- COC1=C(C)CCCO1 → CC1(C)CCCOC1=O: -30.2 ± 0.4, 54.6 ± 2.0
- COC1=COCC1 → COC1(C=O)CC1: 3.9 ± 0.3, 55.2 ± 2.0
- CN(C)/C(Br)=C/[SiH3] → C/N=C(\Br)C(C)[SiH3]: -13.9 ± 0.5, 80.8 ± 0.5
- CC1=C(O)CC2(C)ON12 → CC1=N[C@@]2(C)C[C@]1(O)O2: -20.2 ± 0.6, 17.2 ± 2.1